Calculated reactions, lowest barriers found (gas phase, no zero-point energy; products apart; closed-shell steps only; machine-learned potential)

Reactant: C=C1CS[C@@]12O[C@H]2C
Product: C=C1CSC(C)C1=O
Barrier: 154 ± 3 kJ/mol
Reaction energy: -165 ± 2 kJ/mol

Reactant: C=C1CS[C@@]12O[C@H]2C
Product: C=COC1=C(C)CS1
Barrier: 192 ± 2 kJ/mol
Reaction energy: -9 ± 2 kJ/mol

Reactant: C=C1CS[C@@]12O[C@H]2C
Product: C=CC1(O)SCC1=C
Barrier: 256 ± 2 kJ/mol
Reaction energy: -42 ± 2 kJ/mol

---

Reactant: C=C(OC)C(C)OC(F)F
Product: C/C=C(/C)OC.O=C(F)F
Barrier: 217 ± 3 kJ/mol
Reaction energy: 14 ± 3 kJ/mol

Reactant: C=C(OC)C(C)OC(F)F
Product: C/C=C(\C)OC.O=C(F)F
Barrier: 227 ± 3 kJ/mol
Reaction energy: 7 ± 3 kJ/mol

Reactant: C=C(OC)C(C)OC(F)F
Product: CCC(=O)C(C)OC(F)F
Barrier: 320 ± 3 kJ/mol
Reaction energy: -83 ± 3 kJ/mol

Reactant: C=C(OC)C(C)OC(F)F
Product: C=C=C(C)OC(F)F.CO
Barrier: 362 ± 3 kJ/mol
Reaction energy: 146 ± 3 kJ/mol

Reactant: C=C(OC)C(C)OC(F)F
Product: C=CC(C)OC(F)F.C=O
Barrier: 440 ± 3 kJ/mol
Reaction energy: 68 ± 3 kJ/mol

---

Reactant: C=C1CC2=C(C2)C1(C)C
Product: C=C1C=CC(=C)C1(C)C
Barrier: 232 ± 2 kJ/mol
Reaction energy: -269 ± 2 kJ/mol

---

Reactant: C=C(NCCN)[SiH](S)CC
Product: C=CN.CC[SiH](S)C(C)=N
Barrier: 251 ± 3 kJ/mol
Reaction energy: 63 ± 3 kJ/mol

Reactant: C=C(NCCN)[SiH](S)CC
Product: CC[Si@@H](S)[C@@H]1CNCCN1
Barrier: 287 ± 3 kJ/mol
Reaction energy: -21 ± 3 kJ/mol

Reactant: C=C(NCCN)[SiH](S)CC
Product: CC[SiH](S)/C(C)=N\CCN
Barrier: 291 ± 3 kJ/mol
Reaction energy: -9 ± 3 kJ/mol

Reactant: C=C(NCCN)[SiH](S)CC
Product: C=C(N)[SiH](S)CC.C=CN
Barrier: 355 ± 3 kJ/mol
Reaction energy: 66 ± 3 kJ/mol

Reactant: C=C(NCCN)[SiH](S)CC
Product: C=C.CC[SiH](S)C(=N)CN
Barrier: 446 ± 9 kJ/mol
Reaction energy: 87 ± 3 kJ/mol

---

Reactant: OCC([SiH3])(C#CCl)CF
Product: C=C(C#CCl)CO.F[SiH3]
Barrier: 143 ± 3 kJ/mol
Reaction energy: -91 ± 3 kJ/mol

Reactant: OCC([SiH3])(C#CCl)CF
Product: C=O.FCC([SiH3])=C=CCl
Barrier: 186 ± 3 kJ/mol
Reaction energy: 52 ± 3 kJ/mol

Reactant: OCC([SiH3])(C#CCl)CF
Product: FCC(=C=CCl)C[OH+][SiH2-]
Barrier: 217 ± 3 kJ/mol
Reaction energy: 126 ± 3 kJ/mol

Reactant: OCC([SiH3])(C#CCl)CF
Product: C=C(C#CCl)CO[SiH3].F
Barrier: 251 ± 3 kJ/mol
Reaction energy: -52 ± 3 kJ/mol

Reactant: OCC([SiH3])(C#CCl)CF
Product: OCC([SiH3])=C=C(Cl)CF
Barrier: 306 ± 3 kJ/mol
Reaction energy: -34 ± 3 kJ/mol

Reactant: OCC([SiH3])(C#CCl)CF
Product: FCC1([SiH3])CO/C1=C/Cl
Barrier: 313 ± 3 kJ/mol
Reaction energy: -52 ± 3 kJ/mol

Reactant: OCC([SiH3])(C#CCl)CF
Product: C=O.FCC([SiH3])C#CCl
Barrier: 391 ± 3 kJ/mol
Reaction energy: 84 ± 3 kJ/mol

---

Reactant: CB1CPCSC1
Product: CB1CCPCS1
Barrier: 191 ± 2 kJ/mol
Reaction energy: -68 ± 2 kJ/mol

Reactant: CB1CPCSC1
Product: C[B-]12C[SH+]CP1C2
Barrier: 194 ± 2 kJ/mol
Reaction energy: 162 ± 2 kJ/mol

Reactant: CB1CPCSC1
Product: C=[PH]1C[B-]2(C)C[S+]12
Barrier: 211 ± 2 kJ/mol
Reaction energy: 90 ± 2 kJ/mol

Reactant: CB1CPCSC1
Product: CCB1CPCS1
Barrier: 221 ± 2 kJ/mol
Reaction energy: -78 ± 2 kJ/mol

Reactant: CB1CPCSC1
Product: CB1CSP(C)C1
Barrier: 263 ± 2 kJ/mol
Reaction energy: -55 ± 2 kJ/mol

---

Reactant: C=C(CC#CBr)C(C)=S
Product: C=C=C(C)SC(Br)=C=C
Barrier: 175 ± 3 kJ/mol
Reaction energy: 60 ± 3 kJ/mol

Reactant: C=C(CC#CBr)C(C)=S
Product: C=C(S)C(=C)CC#CBr
Barrier: 252 ± 3 kJ/mol
Reaction energy: 28 ± 3 kJ/mol

Reactant: C=C(CC#CBr)C(C)=S
Product: CC(=S)C1=CC=C(Br)C1
Barrier: 275 ± 3 kJ/mol
Reaction energy: -186 ± 3 kJ/mol

Reactant: C=C(CC#CBr)C(C)=S
Product: C[C-]1[S+]=C(Br)[C@]23C[C@@]12C3
Barrier: 318 ± 3 kJ/mol
Reaction energy: 150 ± 3 kJ/mol

---

Reactant: FC(=S)/N=C/Cl
Product: FC1=NC(Cl)S1
Barrier: 87 ± 2 kJ/mol
Reaction energy: 20 ± 2 kJ/mol

Reactant: FC(=S)/N=C/Cl
Product: FC(Cl)N=C=S
Barrier: 185 ± 2 kJ/mol
Reaction energy: -45 ± 2 kJ/mol

Reactant: FC(=S)/N=C/Cl
Product: FC1(S)N=C1Cl
Barrier: 277 ± 2 kJ/mol
Reaction energy: 120 ± 2 kJ/mol